Lowest calculated barriers found (electronic energies, gas phase; products apart)

reaction, reaction energy, barrier (kJ/mol)
NCC=C=O>>C=CC(N)=O,-98 ± 2,176 ± 2
NCC=C=O>>N/C=C/C=O,-50 ± 2,212 ± 1
NCC=C=O>>C#CO.C=N,227 ± 2,224 ± 2
NCC=C=O>>[NH3+]CC#C[O-],184 ± 1,229 ± 2
NCC=C=O>>C=C=O.C=N,86 ± 1,264 ± 2
NCC=C=O>>O=C1CCN1,-68 ± 1,277 ± 2
NCC=C=O>>OC1=CCN1,67 ± 1,286 ± 2
CC(=C=O)c1ccc(F)cc1>>CC1=C2C=CC(F)=CC2C1=O,126 ± 3,174 ± 3
C#CCCC(=C=O)C(=C)C>>C#CCCC1=C(C)CC1=O,-11 ± 2,115 ± 2
CC(=O)CC(=C=O)S(C)=O>>Cc1cc([S+](C)O)c([O-])o1,-18 ± 3,123 ± 3
CC(=O)CC(=C=O)S(C)=O>>C[S+]1OC2(C)CC1=C([O-])O2,78 ± 3,126 ± 3
CC(=O)CC(=C=O)S(C)=O>>CC1C=C(S(C)=O)C(=O)O1,-78 ± 3,133 ± 3
CC(=O)CC(=C=O)S(C)=O>>[CH2-][S+]1OC(C)(O)CC1=C=O,99 ± 3,200 ± 3